Easiest reactions found, calculated (gas phase, electronic energies; products apart; ±0.5 kcal/mol)

{
  "reactant": "C#C[C@@]1(Br)[C@@H](CC)CN1[SiH3]",
  "reactions_kcal_mol": [
    {
      "product": "C=C=C(Br)N([SiH3])C/C=C/C",
      "barrier": 48,
      "reaction_energy": 0
    }
  ]
}

---

{
  "reactant": "N=NC1=NCCC1",
  "reactions_kcal_mol": [
    {
      "product": "N#N.[C]1CCCN1",
      "barrier": 31,
      "reaction_energy": -17,
      "type": "loss of nitrogen"
    },
    {
      "product": "N/N=C1/CCC=N1",
      "barrier": 78,
      "reaction_energy": -11,
      "type": "[1,5] hydrogen shift"
    },
    {
      "product": "N/N=C1\\CCC=N1",
      "barrier": 83,
      "reaction_energy": -9,
      "type": "[1,5] hydrogen shift"
    },
    {
      "product": "C=CCN=C=NN",
      "barrier": 95,
      "reaction_energy": 23
    }
  ]
}